Addition: 6 computed examples (gas phase, electronic energies; relative to separate molecules; closed-shell steps only; from a machine-learned potential, ±0.6 kcal/mol)

barrier, reaction energy in kcal/mol
C#N.N#CC=O | N=CN=C=C=O | 42 | +27
CC#N.[SiH4] | CC(=N)[SiH3] | 68 | -6
N#CC(F)(F)F.c1c[nH]cn1 | N=C(n1ccnc1)C(F)(F)F | 51 | -16
N#CCl.Oc1ccccc1 | N=C(Cl)Oc1ccccc1 | 50 | -15
C=CO.N#CCN | NC=C=NCCO | 52 | +12
COC(=O)C#N.NO | COC(=O)C(=N)ON | 53 | -17